Lowest calculated barriers found (electronic energies, gas phase; relative to separate molecules; products apart, ions in contact; closed-shell steps only; from a machine-learned potential, ±3 kJ/mol)

Reactant: C=C(N)SN.CCNN=O
Product: C=C(NN=O)SN.CCN
Barrier: 177 kJ/mol
Reaction energy: 30 kJ/mol


Reactant: C1=C(N2CN2)C1.CCS/C=C\Cl
Product: CC[S+]1C=CC2CC21N1CN1.[Cl-]
Barrier: 86 kJ/mol
Reaction energy: -100 kJ/mol